Calculated reactions, lowest barriers found (gas phase, electronic energies; relative to separate molecules; products apart, ions in contact; closed-shell steps only)

# O[SiH](O)CCCl

| product | barrier (kJ/mol) | reaction energy (kJ/mol) | kind |
|---|---|---|---|
| C=C.O[SiH](O)Cl | 189 ± 2 | -19 ± 2 | loss of ethylene |
| [O-][SiH]([OH2+])CCCl | 231 ± 2 | 200 ± 2 | [1,3] hydrogen shift |
| C=C[SiH](O)O.Cl | 251 ± 2 | 87 ± 2 | loss of hydrogen chloride |
| O=[Si](O)CCCl.[H][H] | 259 ± 2 | 181 ± 2 | loss of hydrogen |
| CC[Cl+][SiH]([O-])O | 295 ± 2 | 131 ± 2 |  |

# [N-]=[N+]=NCCc1ccc(C(F)(F)F)cc1

| product | barrier (kJ/mol) | reaction energy (kJ/mol) | kind |
|---|---|---|---|
| N#N.N=CCc1ccc(C(F)(F)F)cc1 | 176 ± 9 | -214 ± 4 | loss of nitrogen |
| C=Cc1ccc(C(F)(F)F)cc1.[N-]=[N+]=N | 195 ± 4 | 72 ± 4 |  |
| FC(F)(F)C1=C[C@H]2N3N=NCC[C@]23C=C1 | 259 ± 4 | 182 ± 5 |  |
| N=N/N=C\Cc1ccc(C(F)(F)F)cc1 | 265 ± 4 | 55 ± 4 | [1,4] hydrogen shift |
| FC(F)(F)c1ccc(N2CCN=N2)cc1 | 338 ± 10 | -16 ± 4 |  |
| C=CN=[N+]=[N-].FC(F)(F)c1ccccc1 | 360 ± 9 | 98 ± 4 |  |

# CNC(=O)C(N)S(C)(=O)=O

| product | barrier (kJ/mol) | reaction energy (kJ/mol) | kind |
|---|---|---|---|
| C=S(=O)(O)C(N)C(=O)NC | 275 ± 3 | 178 ± 3 | [1,3] hydrogen shift |
| CN=C=O.CS(=O)(O)=CN | 295 ± 3 | 298 ± 3 |  |

# F[C@]1(N=S)C[C@@H]1OC#CCl

| product | barrier (kJ/mol) | reaction energy (kJ/mol) | kind |
|---|---|---|---|
| F/C(C/C=[O+]\C#CCl)=N/[S-] | 54 ± 9 | 39 ± 9 | ring opening |
| FC1(N=S)C=C1.O=C=CCl | 181 ± 9 | -4 ± 9 |  |

# CCCNC(=O)C(N)C1CCC1

| product | barrier (kJ/mol) | reaction energy (kJ/mol) | kind |
|---|---|---|---|
| CCCNC(=O)/C=C/CCCN | 357 ± 9 | -8 ± 4 |  |

# [N-]=[N+]=NCCCc1ccccc1

| product | barrier (kJ/mol) | reaction energy (kJ/mol) | kind |
|---|---|---|---|
| C=NCCc1ccccc1.N#N | 187 ± 9 | -182 ± 4 | loss of nitrogen |
| C=CCc1ccccc1.[N-]=[N+]=N | 194 ± 4 | 83 ± 4 |  |
| C=N/N=N\CCc1ccccc1 | 329 ± 4 | 86 ± 4 | [1,4] shift of a group |
| C=C.C=C1C=CC=CC1N=[N+]=[N-] | 389 ± 9 | 239 ± 4 | loss of ethylene |
| C=C1C=CC(N2CCN=N2)C=C1 | 440 ± 9 | 105 ± 4 |  |

# O=CSC(=O)CBr

| product | barrier (kJ/mol) | reaction energy (kJ/mol) | kind |
|---|---|---|---|
| O=COC(=S)CBr | 94 ± 2 | 19 ± 2 | [1,3] shift of a group |
| O=C(CBr)OC=S | 100 ± 2 | 16 ± 2 | [1,3] shift of a group |
| O=C=CBr.OC=S | 156 ± 2 | 146 ± 2 |  |
| O=C=S.O=CCBr | 215 ± 2 | -28 ± 2 |  |
| O=C(Br)COC=S | 274 ± 2 | 34 ± 2 |  |
| O=CS/C(O)=C\Br | 282 ± 2 | 53 ± 2 | [1,3] hydrogen shift |

# CNC(=O)C(N)[SiH3]

| product | barrier (kJ/mol) | reaction energy (kJ/mol) | kind |
|---|---|---|---|
| C/N=C(/O)C(N)[SiH3] | 218 ± 2 | 70 ± 2 | [1,3] hydrogen shift |
| CN/C(O)=C(\N)[SiH3] | 249 ± 2 | 85 ± 2 | [1,3] hydrogen shift |
| C[NH2+]/C([O-])=C(/N)[SiH3] | 291 ± 2 | 160 ± 2 | [1,3] hydrogen shift |
| C[NH2+]/C([O-])=C(\N)[SiH3] | 316 ± 2 | 141 ± 2 | [1,3] hydrogen shift |
| CN=C=O.NC[SiH3] | 407 ± 2 | 95 ± 2 |  |

# CC#CC(=O)S.NCC1CCC1

| product | barrier (kJ/mol) | reaction energy (kJ/mol) | kind |
|---|---|---|---|
| CC(=C=C(O)S)[C@H]1CC[C@@H]1CN | 279 ± 4 | -37 ± 4 | addition |
| CC(=C=C(O)S)[C@@H]1C[C@H](CN)C1 | 282 ± 4 | -46 ± 4 | addition |

# C=CC(OC)(SC)C(=O)CC

| product | barrier (kJ/mol) | reaction energy (kJ/mol) | kind |
|---|---|---|---|
| C#C.CC/C(O)=C(/OC)SC | 314 ± 3 | 210 ± 3 | loss of acetylene |
| CO[C@]1(SC)C(=O)CC[C@@H]1C | 391 ± 3 | -88 ± 3 |  |

# [C]1COC=N1

| product | barrier (kJ/mol) | reaction energy (kJ/mol) | kind |
|---|---|---|---|
| C=C=NC=O | 17 ± 1 | -168 ± 2 | ring opening |
| c1cocn1 | 52 ± 2 | -275 ± 1 | [1,2] hydrogen shift |

# CS[C@H](NOO)[C@H](O)F

| product | barrier (kJ/mol) | reaction energy (kJ/mol) | kind |
|---|---|---|---|
| CS/C(=[NH+]/[O-])C(O)F.O | 76 ± 9 | -189 ± 3 | loss of water |
| CS[C@H]([NH+]=O)[C@H](O)F.[OH-] | 85 ± 9 | 52 ± 9 | dissociation |
| O.O[C@H](F)[C@H]1NOCS1 | 115 ± 9 | -209 ± 3 | loss of water |
| CS[C@H]([NH2+]O[O-])[C@H](O)F | 174 ± 3 | 126 ± 3 | [1,3] hydrogen shift |
| CSC(C=O)NOO.F | 183 ± 3 | 52 ± 3 | loss of hydrogen fluoride |
| CS/C(=C\O)NOO.F | 246 ± 3 | 63 ± 3 | loss of hydrogen fluoride |